Calculated reaction energies (gas phase, no zero-point energy; products apart; closed-shell steps only; ±0.5 kcal/mol)

C/N=N\C(C)=C(\O)C(C)O
1. C=N/N=C(/C)[C@H](O)[C@@H](C)O; energy change -13.5 kcal/mol
2. C/C=C(\O)C(C)O.C=[N+]=[N-]; energy change 10.6 kcal/mol
3. C=N/N=C(\C)[C@H](O)[C@@H](C)O; energy change -13.2 kcal/mol

C=C(C)C1=C(C)C(C)S1
1. C=C(C)C(=S)/C(C)=C/C; energy change 1.2 kcal/mol
2. C=C1C(=C(C)C)SC1C; energy change 0.6 kcal/mol
3. C=C(C)C(=S)C(=C)CC; energy change 3.1 kcal/mol

C/C=C1\C=CCN1O
1. C/C=C1\C=CC=N1.O; energy change -33.3 kcal/mol

NCCC(N)(N)O
1. N.NCCC(N)=O; energy change -5.0 kcal/mol
2. N=C(N)CCN.O; energy change 7.2 kcal/mol
3. N.N=C(O)CCN; energy change 8.1 kcal/mol
4. C=CC(N)(N)O.N; energy change 17.1 kcal/mol
5. CCN.NC(N)=O; energy change -6.7 kcal/mol

CC(F)C1COC1
1. C=CC1COC1.F; energy change 16.9 kcal/mol
2. CC=C1COC1.F; energy change 16.6 kcal/mol
3. C=CC(C)F.C=O; energy change 10.3 kcal/mol
4. CC(F)[C-]1C[OH+]C1; energy change 80.8 kcal/mol
5. C=C(CO)C(C)F; energy change -10.1 kcal/mol

CC1(F)N=C1CCl
1. C/C(F)=N\[C]CCl; energy change 14.9 kcal/mol
2. CC(F)(Cl)C1=NC1; energy change 6.5 kcal/mol
3. CC1=NC/1=C/Cl.F; energy change 25.1 kcal/mol
4. [C-]#[N+]C(C)(F)CCl; energy change -13.4 kcal/mol
5. C/C(F)=N\C=C\Cl; energy change -19.4 kcal/mol